Loss of water: 9 computed examples (electronic energies, gas phase; products apart; closed-shell steps only; machine-learned potential, ±0.6 kcal/mol)

(barrier, reaction energy; kcal/mol)
- C#CC1CP(O)CS1 → C#CC1C=PCS1.O: 64.1, 35.5
- CN(C)C(=O)CC(=O)O → CN(C)C(=O)C=C=O.O: 77.5, 34.8
- CCC(=C=CCN)CO → C=C(C#CCN)CC.O: 74.6, 9.2
- CC(=O)N(C)CCC(=O)O → CC(=O)N(C)CC=C=O.O: 75.0, 37.6
- CC1(O)CC(O)=CN1 → CC1=NC=C(O)C1.O: 53.1, 6.9
- CN1CC1/C=C/O → C#CC1CN1C.O: 83.2, 28.9
- CC1(O)CC(O)=CN1 → C=C1CC(O)=CN1.O: 55.1, 17.4
- COCC(C)CN(C)O → C/N=C/C(C)COC.O: 60.9, -22.8
- C/C=C(/CC)C(O)CF → C/C=C(\C=C/F)CC.O: 76.7, 10.8